Loss of hydrogen, calculated barrier and reaction energy (electronic energies, gas phase; products apart; closed-shell steps only; ±0.6 kcal/mol)

(barrier, reaction energy; kcal/mol)
[BH3-][O+]1CC1OC(F)(F)F → FC(F)(F)O[C@H]1[C@H]2[BH2-][O+]12.[H][H]: 60.9, 20.4
COC/C(S)=C(/C)O → C=C(O)C(=S)COC.[H][H]: 64.5, 33.2
CC(C)OC(N)[SiH2]N → CC(C)O[C@H]1N[Si@H]1N.[H][H]: 74.5, 31.0
C=CCC1C[NH+]1[BH2-]C → C=CCC1CN1BC.[H][H]: 44.0, 6.0
CC1=C(Cl)COP1 → Cc1pocc1Cl.[H][H]: 41.4, 13.7
CCNC(C)N → CCNC(C)=N.[H][H]: 79.2, 17.3